Calculated reactions (gas phase, electronic energies; machine-learned potential, ±0.5 kcal/mol)

# CC1(N=N)SC1=O
1. CC(S)=C=O.N#N; Ea = 9.7 kcal/mol  (loss of nitrogen)
2. CC#[N+][NH-].O=C=S; Ea = 18.8 kcal/mol  (retro-[2+1] cycloaddition)
3. C=C(N=N)C(O)=S; Ea = 67.6 kcal/mol